Isomers, calculated energies in eV (electronic energies, gas phase; best shapes found; ±0.03 eV)

isomer,energy
BC(C)(OC)C(=S)SC,0.00
BC(CC(=S)SC)OC,0.02
B[C@]1(OC)C[C@@]1(S)SC,0.68
COC12[BH2-]SC1([SH+]C)C2,1.66